[R]C(C)(OC)OC (loss of formaldehyde): calculated barriers against R (gas phase, electronic energies; products apart; closed-shell steps only; lowest routes found; from a machine-learned potential)

R = trimethylsilyl: COC(C)(OC)[Si](C)(C)C → C=O.COC(C)[Si](C)(C)C

R,barrier / kcal/mol,reaction energy / kcal/mol
trimethylsilyl,75.7 ± 0.7,15.7 ± 0.7
4-methylphenyl,78.0 ± 0.5,17.5 ± 0.5
methoxycarbonyl,79.6 ± 2.0,14.2 ± 0.4
hydroxymethyl,85.8 ± 0.3,17.1 ± 0.3
chloromethyl,86.5 ± 0.6,16.8 ± 0.6